Calculated barriers (gas phase, no zero-point energy; relative to the pair in contact; ±0.7 kcal/mol)

CC(=O)N/C=C/C#[N:1].[NH2+]=[CH2:2]>>CC(=O)N/C=C/C#[N+:1][CH2:2]N
formed N1–C2
activation energy 2.0 kcal/mol